Lowest calculated barriers found (electronic energies, gas phase; reactants and products apart; closed-shell steps only; machine-learned potential)

C=CC(=O)O.C=CCC1=NC1
- O=C(O)CCC/C=C\C1=NC1: barrier 112 ± 3 kJ/mol   ΔE = -122 ± 3 kJ/mol  (addition)
- C=CC[C@@]1([C@H](C)C(=O)O)C=N1: barrier 140 ± 3 kJ/mol   ΔE = -99 ± 3 kJ/mol  (addition)
- C=C/C=C1/CN1C(O)(O)C=C: barrier 145 ± 3 kJ/mol   ΔE = +6 ± 3 kJ/mol  (addition)
- C=CCC1=CN1C(C)C(=O)O: barrier 163 ± 3 kJ/mol   ΔE = +53 ± 3 kJ/mol  (addition)
- C=CC(O)(O)C/C=C\C1=NC1: barrier 164 ± 3 kJ/mol   ΔE = -16 ± 3 kJ/mol  (addition)
- C=CCC1=NC1CC=C(O)O: barrier 207 ± 3 kJ/mol   ΔE = -20 ± 3 kJ/mol  (addition)
- C=CC(=O)OC(C)CC1=NC1: barrier 213 ± 3 kJ/mol   ΔE = -82 ± 3 kJ/mol  (addition)


CNC1=COCN1OC
- C=O.CNC1=NCOC1: barrier 75 ± 3 kJ/mol   ΔE = -153 ± 3 kJ/mol  (loss of formaldehyde)
- CNC1=NCOC1OC: barrier 101 ± 9 kJ/mol   ΔE = -233 ± 3 kJ/mol  ([1,3] shift of a group)


CCCN=C=O.CNC
- CCC/N=C(/O)N(C)C: barrier 132 ± 3 kJ/mol   ΔE = -22 ± 3 kJ/mol  (addition)
- CCCN([C]O)N(C)C: barrier 290 ± 3 kJ/mol   ΔE = +197 ± 3 kJ/mol  (addition)
- C=NC.CCC.N#CO: barrier 343 ± 3 kJ/mol   ΔE = +150 ± 3 kJ/mol


CS.O=C=NCBr
- Br.C=NC(=O)SC: barrier 93 ± 2 kJ/mol   ΔE = +17 ± 2 kJ/mol
- CSC(=O)NCBr: barrier 119 ± 2 kJ/mol   ΔE = -102 ± 2 kJ/mol  (addition)
- CS/C(O)=N\CBr: barrier 157 ± 2 kJ/mol   ΔE = -31 ± 2 kJ/mol  (addition)
- O/C(CS)=N/CBr: barrier 332 ± 2 kJ/mol   ΔE = -26 ± 2 kJ/mol  (addition)


[N-]=[N+]=N/C=C/Cl
- ClC1C=N1.N#N: barrier 128 ± 2 kJ/mol   ΔE = -120 ± 2 kJ/mol  (loss of nitrogen)
- ClC1C=NN=N1: barrier 135 ± 2 kJ/mol   ΔE = -13 ± 2 kJ/mol  (ring closure (ring of 5))


CC(C)(C)CN=C=O.P
- CC(C)(C)CN(P)C=O: barrier 233 ± 3 kJ/mol   ΔE = -67 ± 3 kJ/mol  (addition)
- CC(C)(C)CNC(=O)P: barrier 234 ± 3 kJ/mol   ΔE = -65 ± 3 kJ/mol  (addition)
- CC(C)(C)C/N=C/OP: barrier 268 ± 3 kJ/mol   ΔE = -19 ± 3 kJ/mol  (addition)


CCC[C@@](C)(C[SiH3])[C@@H](N)S
- CCC[C@@](C)(C[SiH3])[C@@H]([NH3+])[S-]: barrier 137 ± 3 kJ/mol   ΔE = +85 ± 3 kJ/mol  ([1,3] hydrogen shift)
- CCCC(C)(C=N)C[SiH3].S: barrier 187 ± 3 kJ/mol   ΔE = +66 ± 3 kJ/mol  (loss of hydrogen sulfide)
- CCC/C(C)=C\[SiH3].NCS: barrier 413 ± 3 kJ/mol   ΔE = +90 ± 3 kJ/mol
- C/C(C[SiH3])=C(\N)S.CCC: barrier 469 ± 3 kJ/mol   ΔE = +65 ± 3 kJ/mol


CB1CCC1(N)F
- C=CC(N)(F)BC: barrier 176 ± 2 kJ/mol   ΔE = +24 ± 2 kJ/mol
- C=C[BH-](C)C(=[NH2+])F: barrier 237 ± 2 kJ/mol   ΔE = +41 ± 2 kJ/mol
- C=BCCC(N)F: barrier 248 ± 2 kJ/mol   ΔE = +60 ± 2 kJ/mol


CN(C)C.O=C=NCC=O
- CN(C)C.O=C=N/C=C\O: barrier 67 ± 3 kJ/mol   ΔE = +16 ± 3 kJ/mol  (hydrogen shift, carried by another molecule)
- C=NC(=O)O[CH-][N+](C)(C)C: barrier 235 ± 3 kJ/mol   ΔE = +207 ± 3 kJ/mol
- CN(C)CC(O)CN=C=O: barrier 319 ± 3 kJ/mol   ΔE = -82 ± 3 kJ/mol  (addition)


[O-]/C(O)=N\Cc1ccco1
- O=C([O-])NCc1ccco1: barrier 117 ± 3 kJ/mol   ΔE = -41 ± 3 kJ/mol  ([1,3] hydrogen shift)


C=CO.O=C=NCC1CO1
- O=C(CCO)/N=C/C1CO1: barrier 158 ± 3 kJ/mol   ΔE = -50 ± 3 kJ/mol  (addition)
- C[C@@H](O)C(=O)/N=C\[C@H]1CO1: barrier 196 ± 3 kJ/mol   ΔE = -51 ± 3 kJ/mol  (addition)
- C[C@@H](O)C(=O)/N=C/[C@H]1CO1: barrier 198 ± 3 kJ/mol   ΔE = -57 ± 3 kJ/mol  (addition)
- O=C=N[C@@H](CCO)[C@@H]1CO1: barrier 401 ± 3 kJ/mol   ΔE = -86 ± 3 kJ/mol  (addition)


C#CCCN=C=O.O=[O+][O-]
- O=C=NCCC1=COOO1: barrier 32 ± 3 kJ/mol   ΔE = -260 ± 3 kJ/mol  ([3+2] cycloaddition)
- C#CC(CN=C=O)OOO: barrier 103 ± 9 kJ/mol   ΔE = -175 ± 3 kJ/mol  (addition)
- C#CCC(N=C=O)OOO: barrier 104 ± 9 kJ/mol   ΔE = -198 ± 3 kJ/mol  (addition)